Loss of formaldehyde: 15 computed examples (gas phase, electronic energies; products apart; closed-shell steps only)

(reaction energy; kcal/mol)
C=C(F)N(OC)C(N)=O → C/C(F)=N/C(N)=O.C=O: -33.3 ± 0.6
C=C(F)N(OC)C(N)=O → C/C(F)=N\C(N)=O.C=O: -34.7 ± 0.6
COC(O)(C#CO)CO → C=O.OC=C=C(O)CO: +9.4 ± 0.4
C/N=C(\C)OC(=O)C(C)CO → C/C=C(\O)O/C(C)=N/C.C=O: +38.2 ± 0.8
COC1C=CC=C1F → C=O.FC1=CC=CC1: +3.9 ± 0.6
OCCc1cc([SiH3])no1 → C=C1CC([SiH3])=NO1.C=O: +40.6 ± 0.6
COC/C=C(\NO)OC → C=CC(NO)OC.C=O: +12.5 ± 0.6
C#Cc1cc(COC)on1 → C#CC1=NOC(=C)C1.C=O: +26.4 ± 0.7
C=C(C)c1cc(COC)no1 → C=C1C=C(C(=C)C)ON1.C=O: +36.6 ± 0.8
C=C=NCCCC(C)C=O → C=C=NCCCC=C.C=O: +31.9 ± 0.7
COCC1CCC=C1SN → C=O.CC1CCC=C1SN: +9.5 ± 0.7
NC(=O)CCCO → C=O.CCC(N)=O: +20.9 ± 0.5
Cc1ccc(-c2cc(CO)on2)cc1 → C=O.Cc1ccc(-c2ccon2)cc1: +21.0 ± 1.0
OCc1cc(Br)no1 → Brc1ccon1.C=O: +20.5 ± 0.6
O=C(O)c1cc(CO)no1 → C=O.O=C(O)c1ccno1: +20.3 ± 0.7